Lowest calculated barriers found (gas phase, no zero-point energy; products apart; ±0.6 kcal/mol)

Start: C#CC(N)(OC)C(C)C
- C=C=C(N)C(C)C.C=O: Ea = 41 kcal/mol, energy change 9 kcal/mol
- C#CC(=N)C(C)C.CO: Ea = 53 kcal/mol, energy change 11 kcal/mol
- C#C.COC(=N)C(C)C: Ea = 56 kcal/mol, energy change 8 kcal/mol
- COC=C=C(N)C(C)C: Ea = 57 kcal/mol, energy change -5 kcal/mol
- C=C=C(N)OC.C=CC: Ea = 62 kcal/mol, energy change 22 kcal/mol
- CO[C@]12[NH2+][C-]1CC[C@H]2C: Ea = 75 kcal/mol, energy change 28 kcal/mol
- COC1=C(N)C(C)CC1: Ea = 76 kcal/mol, energy change -33 kcal/mol
- C#CC(=N)OC.CCC: Ea = 98 kcal/mol, energy change 9 kcal/mol